Calculated reactions, lowest barriers found (gas phase, no zero-point energy; closed-shell steps only; ±0.7 kcal/mol)

reaction, barrier, reaction energy (kcal/mol)
O=CC#CC1=NC(P)CN1 >> O=CC=C=C1NCC2PN12  58  +6
O=CC#CC1=NC(P)CN1 >> O=CC=C=C1N=C(P)CN1  85  -3